Isomers by computed energy, kcal/mol (gas phase, no zero-point energy; best shapes found; ±0.6 kcal/mol)

N#C/C(S)=N\C=C\Cl < N#CC(=S)/N=C\CCl < N#CC(=S)C(Cl)C=N < N#C[C@]1(S)N=C[C@@H]1Cl < N#C[C@]12SN1C[C@@H]2Cl < N=C1S[C@]12N=C[C@@H]2Cl
0.0, 1.4, 1.8, 12.9, 24.9, 27.8

N=C(CO)ON < COC(=N)ON < NOC1(N)CO1 < COC(=[NH2+])O[NH-]
0.0, 1.5, 20.5, 37.3